Calculated reactions (gas phase, no zero-point energy; relative to separate molecules; from a machine-learned potential)

Reactions of C1CS1.C=[N+](C)[O-]

| product | barrier (kcal/mol) | kind |
|---|---|---|
| CN1CSCCO1 | 39 ± 1 |  |
| CN(O)CC1CS1 | 41 ± 1 | addition |
| C[N+](=O)CCC[S-] | 42 ± 2 |  |
| C=NC.O=S1CC1 | 48 ± 1 | substitution at oxygen |
| C=C.CN1CSO1 | 52 ± 1 |  |